Calculated reaction energies (gas phase, no zero-point energy; relative to the pair in contact; products in contact; from a machine-learned potential)

C[Si](C)(Cl)Cc1ccc(Cl)cc1.O=[N+]=O

| product | reaction energy (kcal/mol) |
|---|---|
| C[Si](C)(Cl)CC1=C[C@H]2C(Cl)=C[C@@H]1O[N+]2=O | 9.0 ± 1.1 |

C=CC[Si](C)(C)Cl.O=[N+]=O

| product | reaction energy (kcal/mol) |
|---|---|
| C[Si](C)(Cl)C[CH+]CON=O | -43.7 ± 2.1 |

C#CCC[Si](C)(C)Cl.C[C+](C)C

| product | reaction energy (kcal/mol) |
|---|---|
| C.C#CCC([C+](C)C)[Si](C)(C)Cl | -10.3 ± 0.8 |

C[C+](C)C.C[Si](C)(C)Cl

| product | reaction energy (kcal/mol) |
|---|---|
| CC(C)C[Cl+][Si](C)(C)C | 1.3 ± 0.6 |
| C.C[C+](C)C[Si](C)(C)Cl | -9.8 ± 0.6 |
| CC[Si](C)(Cl)C[C+](C)C.[H][H] | 9.7 ± 0.6 |

C[C+](C)C.C[Si](C)(Cl)CC(F)F

| product | reaction energy (kcal/mol) |
|---|---|
| CC(C)(C)F.C[Si](C)(Cl)C[CH+]F | 5.5 ± 0.8 |